Calculated reactions, lowest barriers found (gas phase, no zero-point energy; reactants and products apart; closed-shell steps only)

FCC1=C2NC2CS1
- [NH-]C1=CC[S+]=C1CF: ΔE -21 ± 2 kcal/mol   barrier 12 ± 1 kcal/mol  (ring opening)
- FCC1=[C-][NH+]=CCS1: ΔE -8 ± 1 kcal/mol   barrier 18 ± 1 kcal/mol  (ring opening)


C[C@@H]1S[C@]1(N)O.O=CCl
- C[C@@H]1S[C@]1(N)OC=O.Cl: ΔE -10 ± 1 kcal/mol   barrier 26 ± 1 kcal/mol
- C[C@@H]1S[C@]1(N)O[C@@H](O)Cl: ΔE -8 ± 1 kcal/mol   barrier 41 ± 1 kcal/mol  (addition)


C=CC(C)=C=CC
- C/C=C1/CC=C1C: ΔE -4 ± 1 kcal/mol   barrier 38 ± 1 kcal/mol  (ring closure (ring of 4))
- CC#C/C(C)=C\C: ΔE -3 ± 1 kcal/mol   barrier 47 ± 1 kcal/mol  ([1,5] hydrogen shift)
- C=CC1=C(C)C1C: ΔE +16 ± 1 kcal/mol   barrier 62 ± 1 kcal/mol
- C=C/C=C(/C)C=C: ΔE -13 ± 1 kcal/mol   barrier 72 ± 1 kcal/mol  ([1,3] hydrogen shift)
- C#C.CC#CCC: ΔE +42 ± 1 kcal/mol   barrier 74 ± 1 kcal/mol  (loss of acetylene)
- C/C=C1/C/C1=C\C: ΔE +15 ± 1 kcal/mol   barrier 78 ± 2 kcal/mol
- C#C/C(C)=C\CC: ΔE +2 ± 1 kcal/mol   barrier 82 ± 1 kcal/mol  ([1,5] shift of a group)


C=CC(=N)OC
- C=CC(=O)NC: ΔE -16 ± 1 kcal/mol   barrier 58 ± 1 kcal/mol  ([1,3] shift of a group)
- COC1=CCN1: ΔE +27 ± 1 kcal/mol   barrier 62 ± 1 kcal/mol  (ring closure (ring of 4))
- C=CC#N.CO: ΔE +14 ± 1 kcal/mol   barrier 65 ± 1 kcal/mol  (loss of methanol)
- C=C.COC#N: ΔE +31 ± 1 kcal/mol   barrier 107 ± 1 kcal/mol  (loss of ethylene)


COC(C)(C)C(C)S
- C=C(C)C(C)S.CO: ΔE +17 ± 1 kcal/mol   barrier 68 ± 1 kcal/mol  (loss of methanol)
- CC=S.COC(C)C: ΔE +22 ± 1 kcal/mol   barrier 75 ± 1 kcal/mol
- COC(C)(S)C(C)C: ΔE -1 ± 1 kcal/mol   barrier 81 ± 1 kcal/mol
- C.COC(C)(C)C=S: ΔE +19 ± 1 kcal/mol   barrier 88 ± 2 kcal/mol  (loss of methane)
- C=O.CC(C)C(C)S: ΔE +12 ± 1 kcal/mol   barrier 90 ± 2 kcal/mol  (loss of formaldehyde)
- COC(C)(C)CCS: ΔE 0 ± 1 kcal/mol   barrier 91 ± 1 kcal/mol


N=C(C=O)C[SiH2]O
- N=C1CO[SiH](O)C1: ΔE -36 ± 1 kcal/mol   barrier 43 ± 1 kcal/mol
- N[C@@]1(C=O)C[Si@@H]1O: ΔE +15 ± 1 kcal/mol   barrier 46 ± 1 kcal/mol
- N=C1C[SiH2]OC1O: ΔE +3 ± 1 kcal/mol   barrier 49 ± 1 kcal/mol
- N[C]C[SiH2]O.[C-]#[O+]: ΔE +37 ± 1 kcal/mol   barrier 62 ± 1 kcal/mol  (loss of carbon monoxide)
- N#CC[SiH2]O.[C-]#[O+].[H][H]: ΔE +19 ± 1 kcal/mol   barrier 66 ± 1 kcal/mol
- C[SiH2]O.N#CC=O: ΔE +18 ± 1 kcal/mol   barrier 101 ± 1 kcal/mol


O=COC1=N/C(=C\[SiH3])C1
- O=COC1CC(C=[SiH2])=N1: ΔE +11 ± 1 kcal/mol   barrier 62 ± 1 kcal/mol  ([1,5] hydrogen shift)
- O=CO[C@@H]1[C@@H]2/C(=C/[SiH3])N12: ΔE +32 ± 1 kcal/mol   barrier 79 ± 2 kcal/mol
- O=COC1=NC(C[SiH3])=C1: ΔE +32 ± 1 kcal/mol   barrier 84 ± 1 kcal/mol  ([1,3] hydrogen shift)


N=C=C1[C@@H](F)CC[C@@H]1Br
- Br.N#CC1=CCCC1F: ΔE -6 ± 1 kcal/mol   barrier 28 ± 1 kcal/mol  (loss of hydrogen bromide)
- N=C(F)C1=CCCC1Br: ΔE -19 ± 1 kcal/mol   barrier 48 ± 1 kcal/mol  ([1,3] shift of a group)
- F[C@H]1CC[C@H](Br)[C@@]12C=N2: ΔE +17 ± 1 kcal/mol   barrier 64 ± 1 kcal/mol